Computed reactions, easiest found (electronic energies, gas phase; relative to separate molecules; ±0.04 eV)

**CC(=S)C1NS1.N#CC1=CCS1**

| product | reaction energy (eV) | barrier (eV) | kind |
|---|---|---|---|
| C=C(S[C@@H]1CS[C@H]1C#N)[C@H]1NS1 | -0.76 | 0.96 | addition |
| C[C@@]1([C@@H]2NS2)N=C=C2SC[C@@H]2S1 | +0.58 | 1.26 | [4+2] cycloaddition |
| C[C@@H](S[C@@]1(C#N)C=CS1)[C@@H]1NS1 | -0.69 | 1.42 | addition |
| C/C(SC(=N)C1=CCS1)=C1/NS1 | -0.10 | 1.58 | addition |
| C=C(S/N=C/C1=CCS1)C1NS1 | +0.17 | 1.65 | addition |